Calculated reactions (electronic energies, gas phase; relative to the pair in contact; ±0.8 kcal/mol)

reaction, barrier (kcal/mol)
N#Cc1ccc(CCCl)cc1.[Cl-]>>C=Cc1ccc(C#N)cc1.Cl.[Cl-],30